Addition, calculated reaction energy (gas phase, electronic energies; relative to separate molecules; closed-shell steps only; from a machine-learned potential)

(reaction energy; kcal/mol)
C=CC/N=N/C.COC=C=C=O>>C/N=N/C=C\CC(O)=C=COC  -12.5 ± 0.8
C#CCCBr.C=COC>>C#CC[C@H](Br)[C@H](C)OC  -22.5 ± 0.6
C#CCCBr.C=COC>>COCCC=C=CCBr  -21.7 ± 0.6
C=C(C)CBr.Cl>>CC(CCl)CBr  -17.6 ± 0.4
N#CCBr.Oc1ccccc1>>OC1=CC(N=C=CBr)CC=C1  37.9 ± 0.8
C=CO.CC#CCBr>>C/C(=C\CBr)CC=O  -44.2 ± 0.6
C=CN(C)C.O=CCBr>>C=C(C(O)CBr)N(C)C  -16.7 ± 0.6
C=CC(=C)OC.C=CCCBr>>C=CC(C)(C/C=C\CBr)OC  -16.8 ± 0.8
Br.Cc1ccc(CBr)cc1>>CC1=CCC(Br)(CBr)C=C1  11.1 ± 0.8
N#CCBr.c1ccoc1>>N=C(CBr)C1[C]OC=C1  46.5 ± 0.6
C#[N+][O-].NCCBr>>NC(/C=N\O)CBr  -31.9 ± 0.5
C=CCCBr.C=COC>>COCCC/C=C\CBr  -22.6 ± 0.6
C=CO.CS(=O)(=O)CBr>>CS(=O)(=CBr)OCCO  32.0 ± 0.6
C=P.CS(=O)(=O)CBr>>C=S(=O)(CBr)OCP  32.5 ± 0.6
C=CC(=C)OC.Cc1ccc(CBr)cc1>>C/C=C(/Cc1cc(C)ccc1CBr)OC  -22.1 ± 1.1